Isomers, calculated energies in kcal/mol (gas phase, electronic energies; best shapes found; from a machine-learned potential)

N#CC1COC1=O  0.0
C=C(C#N)OC=O  6.0 ± 0.5
N#CC1(C=O)CO1  29.5 ± 0.5
N#CC1CO[C]O1  37.8 ± 0.5
N#C[C@@]12CO[C@@H]1O2  49.4 ± 0.5
N#C[C-]1COC=[O+]1  60.3 ± 0.5

C[Si](C)(C)C(Cl)C[N+](=O)[O-]  0.0
C[Si](C)(C)C(Cl)CON=O  1.9 ± 0.7
C[Si](C)(C)C(Cl)/C=[N+](/[O-])O  13.4 ± 0.7

C=CC(OC)[SiH2]OC  0.0
CCC(=O)C([SiH3])OC  9.7 ± 0.6
CO/C=C(\C[SiH3])OC  29.2 ± 0.6
C=C(OC)C([SiH3])OC  31.1 ± 0.6
CO[C@@H]1C[SiH2][C@@H]1OC  31.7 ± 0.6
[CH2-]/[O+]=C(\C)C([SiH3])OC  77.0 ± 0.6

C[C@@H]1C[C@H](Br)N=C1Cl  0.0
C[C@@H](C#N)C[C@H](Cl)Br  0.7 ± 0.6
C[C@H]1C(Cl)=NC[C@H]1Br  1.5 ± 0.6
CC(C)=C(Cl)/N=C/Br  17.0 ± 0.6
C/C=C(Cl)/N=C\CBr  24.8 ± 0.6

CCN=C=CC=C=O  0.0
CCN1[C]C=CC1=O  0.1 ± 0.6
CCN1C#CCC1=O  42.7 ± 0.6
CCN1[C]C=C=C1O  61.4 ± 2.1

CC[C@@H]1CCC[C@@]1(N)F  0.0
C[C@H]1CC[C@@H]([C@H](N)F)C1  2.5 ± 0.6
CC[C@@H]1C[C@@H](C)N[C@@H]1F  5.5 ± 0.6
CC[C@@H]1CCCN[C@@H]1F  9.0 ± 0.6
C=CC[C@@H](CC)[C@H](N)F  20.4 ± 0.6

COc1ccc(CC(Cl)C=O)cc1  0.0
COc1ccc(C/C(Cl)=C\O)cc1  7.2 ± 0.9
COC1=C[C@@H]2O[C@H]3[C@@H](Cl)CC2=C[C@@H]13  72.3 ± 0.9

CC=C=NC(=O)CC  0.0
CCC(=O)N=C1CC1  13.2 ± 0.6
CC/C(O)=N/C1=CC1  30.3 ± 0.6
OC1(N=C2CC2)CC1  39.0 ± 0.6

CC1(C=S)OCCN=C1N  0.0
C[C@@]1(C=S)OC[C@H](N)C1=N  5.5 ± 0.7
C[C@@]1(C=S)OC[C@@H]2N[C@@]21N  18.5 ± 0.7
C/C(=C/S)OCC1N=C1N  34.3 ± 0.7

C=C/C(C)=C(/F)C(=C)C(C)Cl  0.0
C=C(C)/C(C)=C(F)\C(C)=C\Cl  0.6 ± 0.8
C=C(Cl)/C(C)=C(F)\C(C)=C/C  0.7 ± 0.8
C=C/C(C)=C(/F)[C@@]1(C)C[C@H]1Cl  8.4 ± 0.8
C=C=C(C)/C(F)=C(/C)C(C)Cl  11.3 ± 0.8